Calculated reactions, lowest barriers found (gas phase, electronic energies; reactants and products apart; closed-shell steps only; machine-learned potential)

Start: O=C(CO)OC1C=NCS1

| product | barrier (kcal/mol) | reaction energy (kcal/mol) | kind |
|---|---|---|---|
| C=NC(C=S)OC(=O)CO | 48.0 ± 0.7 | 21.3 ± 0.7 |  |
| [O-]/C(=C\O)OC1C=[NH+]CS1 | 63.8 ± 0.7 | 53.7 ± 2.1 | [1,6] hydrogen shift |
| OC[C@H]1O[C@@H]2N=CS[C@@H]2O1 | 64.8 ± 0.8 | 8.0 ± 0.7 |  |
| C=NCC(=S)OC(=O)CO | 66.4 ± 0.7 | 19.7 ± 0.7 |  |
| C=N/C=C(\S)OC(=O)CO | 69.8 ± 0.7 | 21.5 ± 0.7 |  |

Start: CNCC(C)=O.CNNCN

| product | barrier (kcal/mol) | reaction energy (kcal/mol) | kind |
|---|---|---|---|
| CNC.CNNCNC(C)=O | 73.9 ± 0.8 | -11.6 ± 0.8 |  |

Start: C/N=c1\nc[nH]n1CCS

| product | barrier (kcal/mol) | reaction energy (kcal/mol) | kind |
|---|---|---|---|
| C/N=C1\[N-]CN=[N+]1CCS | 47.4 ± 0.7 | 29.0 ± 0.7 | [1,2] hydrogen shift |
| CN1/C(=N/C=N)N1CCS | 64.3 ± 0.7 | 40.6 ± 0.7 | [1,5] shift of a group |
| C/N=c1\[nH][c-][nH+]n1CCS | 72.8 ± 0.7 | 20.9 ± 0.7 | [1,2] hydrogen shift |
| C/N=c1\nc[nH]n1C.C=S | 82.6 ± 0.7 | 30.0 ± 0.7 |  |
| CNc1ncnn1CCS | 88.0 ± 0.7 | -25.8 ± 0.7 | [1,5] hydrogen shift |

Start: B/C(=N/C)C(=O)CS

| product | barrier (kcal/mol) | reaction energy (kcal/mol) | kind |
|---|---|---|---|
| C[N+]1=C(C(=O)CS)[BH2-]1 | 4.8 ± 0.6 | -3.5 ± 0.6 | ring closure (ring of 3) |
| B/C(N=C)=C(/O)CS | 31.7 ± 0.6 | -12.1 ± 0.6 | [1,5] hydrogen shift |
| B/C(=N/C)C1(O)CS1 | 36.4 ± 0.6 | 8.4 ± 0.6 |  |

Start: OC1=CSBO1

| product | barrier (kcal/mol) | reaction energy (kcal/mol) | kind |
|---|---|---|---|
| O=C=CSBO | 57.2 ± 0.4 | 14.7 ± 0.4 |  |
| O=C1CSBO1 | 60.0 ± 0.4 | -15.1 ± 0.4 | [1,3] hydrogen shift |
| OC1[C]SBO1 | 68.3 ± 0.4 | 58.4 ± 0.4 | [1,2] hydrogen shift |

Start: CC1CON(/C(O)=N\S)C1=O

| product | barrier (kcal/mol) | reaction energy (kcal/mol) | kind |
|---|---|---|---|
| CC(CO)C(=O)/N=C(/O)N=S | 39.8 ± 2.1 | -9.9 ± 2.1 |  |
| CC(C[O-])C(=O)/N=C(/O)N=[SH+] | 40.7 ± 2.1 | 33.6 ± 2.1 | ring opening |
| C[C@H]1CON2C(O)=NSO[C@@H]12 | 68.7 ± 2.1 | 8.8 ± 0.8 |  |
| CCCOn1c(O)nsc1=O | 77.0 ± 0.8 | -16.2 ± 0.8 |  |
| CC1=C(O)N(/C(O)=N\S)OC1 | 82.4 ± 0.8 | 19.1 ± 0.8 | [1,3] hydrogen shift |

Start: NC1C[O+]=C(C#CCl)C[Si-]1Cl

| product | barrier (kcal/mol) | reaction energy (kcal/mol) | kind |
|---|---|---|---|
| NC1=[Si](Cl)CC(=C=CCl)OC1 | 32.0 ± 0.8 | -13.4 ± 0.8 | [1,6] hydrogen shift |
| N[C@H]1COC(C#CCl)=C[Si@@H]1Cl | 32.9 ± 0.8 | -33.2 ± 0.8 | [1,2] hydrogen shift |
| NC1=[Si](Cl)CC(C#CCl)OC1 | 39.7 ± 0.8 | -6.7 ± 0.8 | hydrogen shift |

Start: C=C(NO)C(C)N(P)SN

| product | barrier (kcal/mol) | reaction energy (kcal/mol) | kind |
|---|---|---|---|
| C/C=C(\C)NO.NSN=P | 43.5 ± 0.7 | 15.7 ± 0.7 |  |
| C/C(=[NH+]/[O-])C(C)NP.N=S | 49.7 ± 0.7 | 32.6 ± 0.7 |  |
| C=C(NO)C(C)NP.N=S | 54.4 ± 0.7 | 36.6 ± 2.1 |  |
| C/C(=N/O)C(C)N(P)SN | 61.8 ± 0.8 | -9.4 ± 0.7 | [1,3] hydrogen shift |
| C=CC(=C)NO.NSNP | 74.6 ± 0.7 | 19.0 ± 0.7 |  |
| C[C@H]1[C@H](NO)CNSN1P | 96.6 ± 0.7 | -7.7 ± 0.7 |  |

Start: CNN=C=C=S

| product | barrier (kcal/mol) | reaction energy (kcal/mol) | kind |
|---|---|---|---|
| C=N.N#CC=S | 34.9 ± 0.5 | -20.9 ± 0.4 |  |
| C/N=N/C=C=S | 39.9 ± 0.4 | -9.5 ± 0.4 | [1,3] hydrogen shift |
| CC(=C=S)N=N | 60.1 ± 0.4 | -14.2 ± 0.4 | [1,3] shift of a group |

Start: NN(N=S)C1CS1

| product | barrier (kcal/mol) | reaction energy (kcal/mol) | kind |
|---|---|---|---|
| N[N+]1=NSCC1[S-] | 20.9 ± 0.5 | -1.4 ± 0.5 | [1,5] shift of a group |
| N/N=C/CSN=S | 39.1 ± 0.5 | -4.0 ± 2.1 |  |
| N/N=N\S[S+]1[CH-]C1 | 46.0 ± 0.5 | 39.0 ± 0.5 | [2,3] sigmatropic shift |
| NS/N=N/C1CS1 | 46.9 ± 2.1 | -17.6 ± 0.5 | [1,3] shift of a group |
| NSC/C=N/N=S | 59.7 ± 2.2 | -4.2 ± 0.5 |  |
| C=C(S)N(N)N=S | 62.4 ± 2.1 | 1.9 ± 0.5 |  |

Start: CC[C@H]1COC[C@]1(F)SC

| product | barrier (kcal/mol) | reaction energy (kcal/mol) | kind |
|---|---|---|---|
| CCC1COC=C1SC.F | 52.1 ± 0.7 | 9.6 ± 0.7 | loss of hydrogen fluoride |

Start: CC(C)(CO)C(=O)Cl

| product | barrier (kcal/mol) | reaction energy (kcal/mol) | kind |
|---|---|---|---|
| CC1(C)COC1=O.Cl | 34.0 ± 0.6 | 12.0 ± 0.6 | loss of hydrogen chloride |
| C=O.CC(C)=C(O)Cl | 45.2 ± 0.6 | 39.0 ± 0.6 | loss of formaldehyde |
| CC1(C)COC1(O)Cl | 57.9 ± 0.6 | 17.8 ± 0.6 |  |
| COC/C(C)=C(\O)Cl | 88.7 ± 0.6 | 28.9 ± 0.6 |  |
| CC(C)(C=O)C(=O)Cl.[H][H] | 95.3 ± 0.6 | 28.4 ± 0.6 | loss of hydrogen |
| C=O.CC(C)C(=O)Cl | 95.5 ± 0.6 | 20.9 ± 0.6 | loss of formaldehyde |